Calculated reaction path (electronic energies, gas phase; from a machine-learned potential, ±0.03 eV)

C/C(N)=C(/CN)C(C)O → C=C(N)/C(=C\C)CN.O (loss of water)

Start (Å)
C 0.7 -2.1 -0.0
C 0.5 -0.9 -0.8
N 0.8 -1.0 -2.2
C 0.0 0.3 -0.2
C -0.3 1.5 -1.1
N 0.6 2.6 -0.6
C -0.4 0.4 1.2
C -1.7 -0.3 1.6
O 0.7 -0.0 2.1
H 0.6 -2.0 1.0
H 0.1 -2.9 -0.4
H 1.8 -2.5 -0.2
H 0.9 -0.2 -2.7
H 1.5 -1.7 -2.3
H -1.3 1.8 -0.9
H -0.2 1.3 -2.1
H 0.5 3.4 -1.2
H 1.6 2.3 -0.7
H -0.5 1.5 1.4
H -1.9 -0.1 2.6
H -1.6 -1.4 1.4
H -2.5 0.1 0.9
H 0.5 0.2 3.0

Saddle point (Å), 2.65 eV above the start
C 0.7 -1.9 0.0
C 0.4 -0.8 -0.9
N 1.1 -0.7 -2.0
C -0.4 0.3 -0.5
C -0.3 1.6 -1.2
N 0.9 2.4 -0.7
C -0.9 0.4 0.8
C -1.8 -0.6 1.5
O 0.8 -0.0 1.9
H 0.9 -1.0 1.1
H -0.1 -2.4 0.4
H 1.5 -2.5 -0.3
H 1.2 0.2 -2.5
H 1.8 -1.4 -2.2
H -1.2 2.2 -1.0
H -0.3 1.4 -2.3
H 1.2 3.1 -1.3
H 1.6 1.8 -0.4
H -1.1 1.4 1.2
H -1.7 -0.5 2.6
H -1.6 -1.7 1.3
H -2.8 -0.4 1.2
H 0.6 -0.5 2.8

Product (Å), +0.21 eV from the start
C 0.4 -1.6 0.7
C 0.2 -0.7 -0.3
N 0.8 -0.9 -1.6
C -0.7 0.4 -0.2
C -0.2 1.8 -0.5
N 0.9 2.1 0.4
C -2.0 0.3 0.1
C -2.7 -1.0 0.4
O 3.2 -0.2 0.4
H 2.4 -0.5 0.8
H -0.1 -1.5 1.6
H 1.1 -2.4 0.6
H 0.9 -0.0 -2.1
H 1.7 -1.3 -1.6
H -1.0 2.5 -0.4
H 0.1 1.8 -1.6
H 1.2 3.1 0.2
H 1.7 1.5 0.2
H -2.6 1.2 0.2
H -3.0 -1.1 1.4
H -2.2 -1.9 0.1
H -3.7 -1.0 -0.1
H 3.8 -0.1 1.2

Changing bonds at start, saddle and product (Å; atoms numbered as listed): C1–H10 1.08, 1.36, 2.25; C7–O9 1.43, 2.10, 5.29; O9–H10 2.24, 1.29, 0.97


C=CC[C@@H](O)[C@H](O)C=O → C=CC.O=CC(O)C=O (loss of propene)

Start (Å)
C 0.4 0.4 0.7
O 1.4 -0.6 0.5
C 0.5 1.4 -0.5
O 0.5 0.8 -1.7
C 1.7 2.3 -0.2
O 1.9 2.9 0.8
C -1.0 -0.3 0.9
C -1.4 -1.2 -0.3
C -1.4 -2.5 -0.1
H 0.7 0.9 1.6
H 0.9 -1.5 0.2
H -0.4 2.0 -0.4
H 1.2 0.0 -1.6
H 2.4 2.3 -1.1
H -1.0 -0.8 1.8
H -1.7 0.5 1.0
H -1.6 -0.7 -1.2
H -1.2 -3.0 0.8
H -1.7 -3.1 -1.0

Saddle point (Å), 1.78 eV above the start
C 0.5 0.2 0.6
O 1.2 -0.8 0.3
C 0.5 1.3 -0.5
O 0.6 0.6 -1.7
C 1.7 2.2 -0.3
O 1.8 3.0 0.6
C -1.2 -0.2 1.0
C -1.5 -1.0 -0.1
C -0.9 -2.3 -0.2
H 0.7 0.7 1.6
H 0.3 -1.8 -0.1
H -0.4 1.9 -0.5
H 1.1 -0.2 -1.6
H 2.5 2.1 -1.0
H -1.1 -0.7 2.0
H -1.7 0.8 1.1
H -1.9 -0.5 -1.0
H -0.9 -2.8 0.8
H -1.0 -2.8 -1.1

Product (Å), +0.47 eV from the start
C 1.4 0.3 0.7
O 1.8 -0.8 0.4
C 1.0 1.2 -0.5
O 1.2 0.6 -1.7
C 1.9 2.5 -0.4
O 1.8 3.2 0.5
C -2.0 -0.3 1.1
C -1.7 -0.9 -0.1
C -1.2 -2.3 -0.2
H 1.2 0.7 1.7
H -0.2 -2.3 -0.6
H -0.0 1.5 -0.3
H 1.5 -0.3 -1.5
H 2.6 2.6 -1.2
H -1.9 -0.8 2.0
H -2.4 0.7 1.1
H -1.8 -0.3 -1.0
H -1.1 -2.8 0.8
H -1.8 -2.9 -0.8

Changing bonds at start, saddle and product (Å; atoms numbered as listed): C1–C7 1.53, 1.86, 3.44; O2–H11 0.96, 1.42, 2.68; C9–H11 2.61, 1.24, 1.09


C/C=C(/O)[C@H](C)[C@H](C)Cl → C/C=C(C)\C(O)=C/C.Cl (loss of hydrogen chloride)

Start (Å)
C -1.1 0.4 2.0
C 0.3 0.8 1.6
C 0.8 0.8 0.4
O 2.1 1.2 0.1
C 0.2 0.3 -0.9
C -1.0 1.2 -1.3
C -0.2 -1.2 -0.8
C 1.0 -2.1 -0.5
Cl -0.8 -1.8 -2.4
H -1.0 -0.4 2.7
H -1.6 1.2 2.5
H -1.7 0.1 1.2
H 0.9 1.2 2.4
H 2.5 1.5 0.9
H 0.9 0.4 -1.7
H -1.4 0.9 -2.3
H -1.8 1.1 -0.6
H -0.7 2.2 -1.4
H -1.0 -1.4 -0.1
H 0.7 -3.1 -0.5
H 1.4 -1.8 0.5
H 1.8 -1.9 -1.2

Saddle point (Å), 2.33 eV above the start
C -0.3 0.2 2.3
C 0.8 0.8 1.5
C 0.9 0.8 0.2
O 1.9 1.4 -0.5
C -0.2 0.3 -0.8
C -1.2 1.3 -1.2
C -0.5 -1.1 -0.7
C 0.2 -2.1 -0.1
Cl 0.4 -1.5 -3.1
H -0.0 -0.7 2.9
H -0.7 1.0 3.0
H -1.2 -0.0 1.7
H 1.6 1.2 2.0
H 2.5 1.8 0.1
H 0.4 -0.1 -1.8
H -1.8 0.9 -2.1
H -1.9 1.6 -0.4
H -0.7 2.2 -1.6
H -1.4 -1.4 -1.2
H 0.2 -3.1 -0.6
H -0.2 -2.2 0.9
H 1.3 -1.8 0.1

Product (Å), +0.47 eV from the start
C -0.1 0.1 2.5
C 0.9 0.8 1.6
C 0.7 0.9 0.2
O 1.6 1.5 -0.6
C -0.4 0.3 -0.6
C -1.2 1.3 -1.4
C -0.7 -1.0 -0.6
C -0.0 -2.1 0.1
Cl 1.0 -0.9 -3.7
H 0.3 -0.8 3.0
H -0.4 0.8 3.3
H -1.0 -0.1 2.0
H 1.7 1.3 2.0
H 2.3 1.9 -0.0
H 0.6 -0.6 -2.5
H -2.0 0.8 -1.9
H -1.6 2.1 -0.7
H -0.5 1.8 -2.1
H -1.6 -1.3 -1.2
H 0.2 -2.9 -0.6
H -0.6 -2.5 0.9
H 0.9 -1.8 0.6

Bond lengths, start to saddle to product (Å; atoms in order): C5–H15 1.09, 1.23, 2.40; C7–Cl9 1.80, 2.59, 3.57; Cl9–H15 2.87, 1.91, 1.29